[R]NC(=O)NC(=O)OC ([1,3] hydrogen shift): computed barriers against R (gas phase, no zero-point energy; closed-shell steps only; lowest routes found; machine-learned potential, ±0.7 kcal/mol)

R = methoxycarbonyl: COC(=O)NC(=O)NC(=O)OC → COC(=O)/N=C(/O)NC(=O)OC

barrier, kcal/mol
COC(=O)NC(N)=O → COC(=O)/N=C(\N)O: 43.0
C=CNC(=O)NC(=O)OC → C=CN/C(O)=N\C(=O)OC: 43.1
COC(=O)NC(=O)NC(=O)OC → COC(=O)/N=C(/O)NC(=O)OC: 43.6
COC(=O)NC(=O)NN → COC(=O)/N=C(/O)NN: 43.8
COC(=O)NC(=O)NOC(C)=O → COC(=O)/N=C(/O)NOC(C)=O: 44.9